Calculated reactions, lowest barriers found (gas phase, no zero-point energy; relative to separate molecules; products apart, ions in contact; machine-learned potential, ±0.4 kcal/mol)

Br.NCCO
* C1C[NH2+]1.O.[Br-], barrier 38.5 kcal/mol, reaction energy 2.4 kcal/mol
* NCCBr.O, barrier 46.9 kcal/mol, reaction energy -7.8 kcal/mol
* Br.C=O.CN, barrier 51.1 kcal/mol, reaction energy 22.4 kcal/mol